Calculated start, saddle point and product (gas phase, no zero-point energy; ±0.6 kcal/mol)

CC=C=C=C(F)CN → C/C=C/C#CF.C=N

16
reactant, positions in Å
C -2.382 -0.242 1.852
C -0.925 -0.130 2.184
C 0.029 -0.018 1.280
C 0.948 0.088 0.413
C 1.869 0.197 -0.521
F 3.171 0.300 -0.178
C 1.668 0.235 -2.005
N 0.299 0.110 -2.460
H -2.540 -0.223 0.776
H -2.794 -1.172 2.247
H -2.942 0.579 2.300
H -0.636 -0.140 3.228
H 2.267 -0.565 -2.445
H 2.089 1.170 -2.379
H -0.099 -0.758 -2.127
H -0.267 0.852 -2.070

16
transition state, 57.7 kcal/mol above the reactant
C -2.492 -0.062 1.287
C -1.042 -0.053 1.643
C -0.063 0.048 0.740
C 1.329 0.080 0.814
C 2.221 0.142 -0.091
F 3.522 0.203 -0.201
C 1.567 0.224 -1.814
N 0.242 0.112 -1.980
H -2.631 0.022 0.211
H -2.970 -0.982 1.626
H -3.015 0.765 1.767
H -0.780 -0.122 2.692
H 2.208 -0.597 -2.139
H 1.968 1.217 -2.003
H 0.000 -0.875 -2.073
H -0.302 0.158 -0.384

16
product, +29.6 kcal/mol relative to the reactant
C -2.410 0.156 1.688
C -0.919 0.108 1.734
C -0.138 0.241 0.655
C 1.289 0.192 0.715
C 2.489 0.157 0.730
F 3.770 0.112 0.766
C 1.329 -0.066 -2.666
N 0.083 -0.304 -2.746
H -2.766 0.307 0.671
H -2.840 -0.770 2.071
H -2.789 0.965 2.313
H -0.451 -0.044 2.700
H 2.107 -0.814 -2.813
H 1.654 0.942 -2.431
H -0.076 -1.286 -2.963
H -0.575 0.386 -0.327

Bond lengths, start to saddle to product (Å; atoms in order): C5–C7 1.50, 1.84, 3.60; N8–H16 1.01, 1.69, 2.60; C3–H16 3.47, 1.15, 1.08